Computed activation energies (gas phase, electronic energies; relative to separate molecules; ±0.9 kcal/mol)

product, barrier (kcal/mol)

Reactions of C#N.COC(=O)c1ccccn1
COC(=O)C1=N[C@@H]2C=C[C@H]1C=N2	41
COC(=O)[C@@]12C=C[C@@H](C=N1)N=C2	42
[C-]#[N+][C@@H]1C=CC=N[C@H]1C(=O)OC	89